Loss of hydrogen cyanide, calculated barrier and reaction energy (electronic energies, gas phase; products apart; closed-shell steps only; machine-learned potential)

(barrier, reaction energy; kcal/mol)
C=NC(=O)C1CC1>>C#N.O[C]C1CC1  83.7 ± 0.6  61.0 ± 0.5
C=NSC1=C(CO)CNCC1>>C#N.OCC1CNCCC1=S  34.9 ± 0.8  -6.2 ± 0.8
N=C/C(CO)=N\O>>C#N.OC/C=N/O  107.1 ± 2.1  13.2 ± 0.5
C=NN(C#CBr)NNN>>C#N.NNNN=C=CBr  27.9 ± 0.6  -33.5 ± 0.6
C=N/C(C=C(C)C)=N\N>>C#N.CC(C)C=C=NN  59.2 ± 0.6  23.9 ± 0.6
CC(F)(F)C#N>>C#N.C=C(F)F  93.8 ± 0.4  28.2 ± 0.4